Loss of water, calculated reaction energy and barrier (electronic energies, gas phase; products apart, ions in contact; closed-shell steps only; from a machine-learned potential, ±2 kJ/mol)

reaction energy, barrier in kJ/mol
CCC(=N)C(O)S → CCC(=N)C=S.O: 55, 186
C[S+](O)CC=O → C/[S+]=C/C=O.O: 42, 260
C[S+](O)CC=O → C=[S+]CC=O.O: 34, 274
C=NC[C@](O)(C[SiH3])[C@H](C)CC → C=NC/C(C[SiH3])=C(/C)CC.O: 61, 310
C[C@H](N)[C@@](C)(F)C(C)(O)O → C=C(O)[C@](C)(F)[C@H](C)N.O: 93, 311
CC[C@H](O)[C@@H](C)NC → C/C=C/C(C)NC.O: 63, 321